Calculated reaction energies (gas phase, electronic energies; relative to separate molecules; from a machine-learned potential, ±0.8 kcal/mol)

CP(S)[NH:1]C.NC[C:2]#CCS>>CP(S)[NH+:1](C)/[C:2](=[C-]/CS)CN
formed N1–C2
ΔE = 36.4 kcal/mol

CP(S)[NH:1]C.NC[C:2]#[C:3]CS>>CP(S)[N:1](C)/[C:2](CN)=[CH:3]/CS
broken N1–H4; formed N1–C2, H4–C3
ΔE = -34.2 kcal/mol